Easiest reactions found, calculated (gas phase, electronic energies; relative to separate molecules; from a machine-learned potential)

C=CC(=C)C.CC(=O)NC1CO1
  C=C[C@@H](C)COC(=C)N[C@@H]1CO1   activation energy 2.26 ± 0.04 eV   ΔE 0.67 ± 0.04 eV
  CC(=O)NC1(CC=C(C)C)CO1   activation energy 2.46 ± 0.04 eV   ΔE -1.15 ± 0.04 eV
  CC(=O)N[C@@H]1O[C@H]1CC=C(C)C   activation energy 2.55 ± 0.04 eV   ΔE -1.11 ± 0.04 eV
  C/C=C(/C)C[C@@H]1O[C@H]1NC(C)=O   activation energy 2.55 ± 0.09 eV   ΔE -1.09 ± 0.04 eV